Lowest calculated barriers found (electronic energies, gas phase; products apart; closed-shell steps only; from a machine-learned potential)

reactant: CC1=C=CN=CC1
product: C=C/N=C\C#CC
barrier: 24.9 ± 0.5 kcal/mol
reaction energy: -12.1 ± 0.5 kcal/mol

reactant: CC1=C=CN=CC1
product: C#CC(=C)C.C#N
barrier: 31.7 ± 0.5 kcal/mol
reaction energy: -4.0 ± 0.5 kcal/mol


reactant: NC(N)(C=O)C1CC1
product: N=C(N)C(O)C1CC1
barrier: 37.7 ± 0.6 kcal/mol
reaction energy: -7.7 ± 0.6 kcal/mol

reactant: NC(N)(C=O)C1CC1
product: N.N=C(C=O)C1CC1
barrier: 49.7 ± 0.6 kcal/mol
reaction energy: +10.4 ± 0.6 kcal/mol

reactant: NC(N)(C=O)C1CC1
product: NC([NH3+])([C-]=O)C1CC1
barrier: 56.5 ± 0.6 kcal/mol
reaction energy: +54.8 ± 0.6 kcal/mol

reactant: NC(N)(C=O)C1CC1
product: NC([NH3+])(C=O)[C-]1CC1
barrier: 68.4 ± 0.6 kcal/mol
reaction energy: +61.9 ± 0.6 kcal/mol


reactant: CCNCCC(C)SCCl
product: C=CC(C)SCCl.CCN
barrier: 67.3 ± 0.7 kcal/mol
reaction energy: +15.9 ± 0.7 kcal/mol

reactant: CCNCCC(C)SCCl
product: C=C.CC(CCN)SCCl
barrier: 71.2 ± 0.7 kcal/mol
reaction energy: +20.9 ± 0.7 kcal/mol

reactant: CCNCCC(C)SCCl
product: C=CCCNCC.SCCl
barrier: 71.8 ± 0.7 kcal/mol
reaction energy: +24.6 ± 0.7 kcal/mol

reactant: CCNCCC(C)SCCl
product: CCNCCC(C)=S.CCl
barrier: 73.8 ± 2.1 kcal/mol
reaction energy: +15.8 ± 0.7 kcal/mol

reactant: CCNCCC(C)SCCl
product: C.C=NCCC(C)SCCl
barrier: 86.8 ± 2.1 kcal/mol
reaction energy: +15.9 ± 0.7 kcal/mol

reactant: CCNCCC(C)SCCl
product: CC=N.CCC(C)SCCl
barrier: 90.3 ± 2.1 kcal/mol
reaction energy: +9.7 ± 0.7 kcal/mol

reactant: CCNCCC(C)SCCl
product: C=NCC.CC(C)SCCl
barrier: 106.2 ± 0.7 kcal/mol
reaction energy: +17.4 ± 0.7 kcal/mol